Calculated start, saddle point and product (gas phase, electronic energies; ±3 kJ/mol)

O=C=C1C=C=CSC1 → C#CC=C=C=O.C=S (retro-[4+2] cycloaddition)

Start (Å)
O -2.117 2.412 0.987
C -1.391 1.562 0.677
C -0.570 0.589 0.313
C -0.640 -0.736 0.924
C 0.433 -1.496 0.692
C 1.333 -1.585 -0.277
S 0.806 -0.726 -1.742
C 0.409 0.811 -0.829
H -1.557 -1.093 1.366
H 2.357 -1.913 -0.186
H -0.006 1.495 -1.570
H 1.350 1.219 -0.462

Saddle point (Å), 208 kJ/mol above the start
O -1.762 2.682 1.003
C -1.303 1.622 0.869
C -0.553 0.561 0.666
C -0.682 -0.767 0.954
C 0.440 -1.563 0.735
C 1.449 -1.899 0.124
S 0.932 -0.464 -1.968
C 0.446 0.931 -1.221
H -1.629 -1.224 1.211
H 2.388 -2.320 -0.148
H -0.490 1.376 -1.547
H 1.169 1.607 -0.783

Product (Å), 166 kJ/mol from the start
O -2.079 2.615 1.285
C -1.523 1.596 1.193
C -0.688 0.609 1.001
C -0.670 -0.729 1.095
C 0.475 -1.502 0.775
C 1.430 -2.184 0.490
S 1.053 -0.250 -2.540
C 0.652 1.148 -1.849
H -1.545 -1.286 1.416
H 2.283 -2.764 0.237
H -0.351 1.554 -1.925
H 1.367 1.736 -1.284

Changing bonds at start, saddle and product (Å; atoms numbered as listed): C3-C8 1.52, 2.17, 3.20; C6-S7 1.78, 2.59, 3.61


C=CC(C)(C)NONC → CNON1C(C)C1(C)C

Start (Å)
C 0.417 -0.891 2.583
C 1.115 -0.975 1.453
C 0.610 -0.682 0.059
C 0.740 -1.949 -0.786
C 1.437 0.440 -0.557
N -0.819 -0.341 -0.004
O -1.068 0.879 0.735
N -2.030 1.666 0.060
C -1.526 2.118 -1.227
H -0.607 -0.546 2.601
H 0.873 -1.144 3.529
H 2.152 -1.293 1.498
H 0.472 -1.740 -1.820
H 1.765 -2.317 -0.753
H 0.089 -2.737 -0.405
H 1.124 0.624 -1.584
H 2.489 0.154 -0.563
H 1.329 1.355 0.019
H -1.312 -1.043 0.546
H -2.820 1.045 -0.092
H -2.343 2.640 -1.723
H -1.182 1.299 -1.860
H -0.714 2.821 -1.060

Saddle point (Å), 278 kJ/mol above the start
C 0.000 -0.961 2.230
C 1.138 -0.941 1.410
C 0.797 -0.623 -0.012
C 0.871 -1.922 -0.809
C 1.680 0.449 -0.648
N -0.624 -0.249 -0.062
O -0.762 0.989 0.602
N -2.007 1.570 0.227
C -1.876 2.090 -1.129
H -0.523 0.002 2.361
H 0.036 -1.544 3.144
H 2.132 -1.254 1.704
H 0.510 -1.731 -1.822
H 1.895 -2.291 -0.850
H 0.237 -2.683 -0.355
H 1.413 0.571 -1.696
H 2.726 0.146 -0.590
H 1.561 1.401 -0.139
H -0.804 -1.129 1.257
H -2.645 0.778 0.209
H -2.854 2.460 -1.432
H -1.533 1.332 -1.835
H -1.177 2.922 -1.114

Product (Å), 12 kJ/mol from the start
C -0.160 -1.716 2.194
C 0.342 -0.521 1.438
C 0.682 -0.495 -0.010
C 0.461 -1.701 -0.880
C 1.780 0.420 -0.476
N -0.585 0.109 0.493
O -0.488 1.550 0.655
N -1.543 2.158 -0.049
C -1.368 1.978 -1.481
H -0.789 -1.394 3.023
H 0.671 -2.293 2.600
H 0.895 0.203 2.026
H 0.357 -1.396 -1.923
H 1.311 -2.380 -0.811
H -0.439 -2.242 -0.597
H 1.554 0.800 -1.474
H 2.715 -0.138 -0.534
H 1.914 1.268 0.188
H -0.752 -2.367 1.556
H -2.376 1.663 0.257
H -2.231 2.426 -1.973
H -1.286 0.931 -1.781
H -0.475 2.518 -1.791

Bond lengths, start to saddle to product (Å; atoms in order): N6-H19 1.02, 1.59, 2.70; C1-H19 2.68, 1.27, 1.09; C2-N6 2.50, 2.40, 1.47